Loss of carbon dioxide, calculated (gas phase, no zero-point energy; products apart; closed-shell steps only; from a machine-learned potential)

(reaction energy; kJ/mol)
- COC(=O)N(CF)C(=O)O → CO/C(O)=N\CF.O=C=O: 76 ± 3
- CC(=O)NN(C(=O)O)c1ccc(F)cc1 → C/C(O)=[NH+]/[N-]c1ccc(F)cc1.O=C=O: 95 ± 4
- CC(=O)ON(CC#N)C(=O)O → CC(=O)ONCC#N.O=C=O: -21 ± 3
- O=C(O)CN(C(=O)O)c1cccs1 → O=C(O)C/N=C1/CC=CS1.O=C=O: 40 ± 4
- C[Si](C)(C)N(C(=O)O)c1cccs1 → C[Si](C)(C)/N=C1/CC=CS1.O=C=O: 53 ± 4
- COC(=O)N(S)C(=O)O → COC(=O)NS.O=C=O: -54 ± 3
- CP(C)N(C(=O)O)C1CO1 → CP(C)NC1CO1.O=C=O: -5 ± 3
- C=CCN(C(=O)O)c1ccc(C)cc1 → C=CCNc1ccc(C)cc1.O=C=O: 3 ± 4
- COCN(C)C(=O)O → CNCOC.O=C=O: 15 ± 2
- CC(=O)CNC(=O)O → CC(=O)CN.O=C=O: 22 ± 2
- CSNC(=O)O → CSN.O=C=O: 4 ± 2
- O=C(O)NOC(F)(F)F → NOC(F)(F)F.O=C=O: -23 ± 3
- Cc1ccc(NC(=O)O)cc1 → Cc1ccc(N)cc1.O=C=O: 8 ± 3
- COc1ccc(N(CF)C(=O)O)cc1 → COc1ccc(NCF)cc1.O=C=O: -3 ± 4
- C[Si](C)(C)N([SiH3])C(=O)O → C[Si](C)(C)N[SiH3].O=C=O: 8 ± 3
- N#CN(C(=O)O)c1ccncc1 → N#C/N=C1\C=CN=CC1.O=C=O: 62 ± 4
- CP(C)NC(=O)O → CP(C)N.O=C=O: 16 ± 2
- NC(=O)N(O)C(=O)O → NC(=O)NO.O=C=O: -10 ± 2
- O=CN(Br)C(=O)O → O=C=O.O=CNBr: -19 ± 2
- C=C(C)N(C)C(=O)O → CN=C(C)C.O=C=O: -17 ± 2
- O=C(O)N(C(=O)O)C(F)F → O=C(O)NC(F)F.O=C=O: -40 ± 3
- O=C(O)N(Br)c1ccccc1 → Br/N=C1/C=CC=CC1.O=C=O: 45 ± 3
- N#CCN(C#N)C(=O)O → N#CN1CC1=N.O=C=O: 132 ± 3
- C#CCN(CCO)C(=O)O → C=C1CN1CCO.O=C=O: 31 ± 3
- O=C(O)CN(C(=O)O)c1ccco1 → CN(C(=O)O)c1ccco1.O=C=O: -23 ± 4